Calculated reactions, lowest barriers found (electronic energies, gas phase; reactants and products apart; closed-shell steps only; from a machine-learned potential)

Start: COCC1=C[SiH2]C=NC1=O

| product | barrier (kJ/mol) | reaction energy (kJ/mol) |
|---|---|---|
| C=C1C[SiH2]C=NC1=O.C=O | 209 ± 3 | 55 ± 3 |
| CO/C=C1/C(=O)N[C@@H]2[SiH2][C@H]12 | 295 ± 3 | 6 ± 3 |
| COCc1c[siH]cnc1O | 316 ± 3 | -1 ± 3 |
| COCC(=C=O)C[SiH2]C#N | 322 ± 3 | -29 ± 3 |

Start: C#CC(C(=N)Cl)C(=N)OCC

| product | barrier (kJ/mol) | reaction energy (kJ/mol) |
|---|---|---|
| C#C/C(C(=N)Cl)=C(\N)OCC | 225 ± 3 | 12 ± 3 |
| C#CCC(=N)OCC.N#CCl | 403 ± 3 | 70 ± 3 |

Start: CC[SiH2][C@@H](O)[C@H](C)CC

| product | barrier (kJ/mol) | reaction energy (kJ/mol) |
|---|---|---|
| CC[C@@H](C)C[Si@H](O)CC | 228 ± 3 | -197 ± 3 |
| CC[C@@H](C)C[Si@@H](O)CC | 229 ± 3 | -197 ± 3 |
| CC[C@@H](C)[C@@H](CC)[SiH2]O | 240 ± 3 | -148 ± 3 |
| CC/[SiH]=C/C(C)CC.O | 289 ± 3 | 109 ± 3 |

Start: C=C=NP1CC1.COC(S)C#N

| product | barrier (kJ/mol) | reaction energy (kJ/mol) |
|---|---|---|
| COC(C#N)S/C(C)=N\P1CC1 | 44 ± 4 | -127 ± 4 |
| COC(S)=C=N/C(C)=N\P1CC1 | 148 ± 4 | -21 ± 4 |

Start: C=CC(C)(N)Cl.C=CCS

| product | barrier (kJ/mol) | reaction energy (kJ/mol) |
|---|---|---|
| CC(N)(Cl)CCC/C=C/S | 166 ± 3 | -106 ± 3 |
| C=CC(C)(Cl)NCCCS | 259 ± 3 | -73 ± 3 |

Start: C=N[C@@]1(NC)CON(C)[C@@H]1C

| product | barrier (kJ/mol) | reaction energy (kJ/mol) |
|---|---|---|
| C/N=C1\CON(C)C1C.C=N | 172 ± 3 | 56 ± 3 |
| C=CN(C)OC/C(=N/C)NC | 222 ± 3 | 31 ± 3 |
| C=N[C@H](C)[C@](CO)(N=C)NC | 229 ± 3 | -110 ± 3 |

Start: C/C(N=N)=N/C(C)=C/O

| product | barrier (kJ/mol) | reaction energy (kJ/mol) |
|---|---|---|
| CC1=NNC(O)C(C)=N1 | 42 ± 3 | -122 ± 3 |
| CN/N=C(/C)N=C=CO | 305 ± 3 | 63 ± 3 |
| C.CC(N=N)=[N+]=C=C[O-] | 317 ± 3 | 157 ± 3 |

Start: ClCC1=CS1.SC1C=COC1

| product | barrier (kJ/mol) | reaction energy (kJ/mol) |
|---|---|---|
| SC1COC2C3[C-](CCl)[S+]3C12 | 70 ± 3 | -30 ± 3 |
| SC1COC2C1C1[C-](CCl)[S+]21 | 99 ± 3 | -48 ± 3 |

Start: CN(O)[C@@H]1CO[C@H]1CCl

| product | barrier (kJ/mol) | reaction energy (kJ/mol) |
|---|---|---|
| C/N=C1\COC1CCl.O | 260 ± 3 | -88 ± 3 |
| C/N=C1/COC1CCl.O | 262 ± 3 | -94 ± 3 |

Start: CC1=C(N)S1.COC(=O)SC

| product | barrier (kJ/mol) | reaction energy (kJ/mol) |
|---|---|---|
| CSC(=O)OCSC(C)[C]N | 167 ± 9 | -63 ± 3 |

Start: C/N=C/C#CN.CC1NCN1P

| product | barrier (kJ/mol) | reaction energy (kJ/mol) |
|---|---|---|
| CNC=C=C(N)CC1NCN1P | 247 ± 4 | -97 ± 4 |

Start: CC1(O)[NH2+][BH2-]C1=O

| product | barrier (kJ/mol) | reaction energy (kJ/mol) |
|---|---|---|
| CC(=O)C1(O)[BH2-][NH2+]1 | 112 ± 2 | -11 ± 2 |
| CC(=O)C(=O)[BH2-][NH3+] | 164 ± 2 | -48 ± 2 |
| CC1(O)NBC1=O.[H][H] | 225 ± 2 | 62 ± 2 |
| C[C@@](N)(O)[C@@H]1BO1 | 242 ± 2 | -7 ± 2 |
| BNC(C)(O)C=O | 290 ± 2 | -75 ± 2 |
| C=C1[NH2+][BH2-]C1=O.O | 321 ± 2 | 100 ± 2 |